Calculated reactions (electronic energies, gas phase; ±3 kJ/mol)

reaction, barrier (kJ/mol)
CCCC(=C=CN)CC>>CCC/C(=C\C=N)CC  223
CCCC(=C=CN)CC>>C=CC.CCC#CCN  250
CCCC(=C=CN)CC>>C=C.CCCC#CCN  252
CCCC(=C=CN)CC>>CCC/C(=C/C=N)CC  291